Reactions found by calculation (gas phase, no zero-point energy; reactants and products apart; closed-shell steps only; from a machine-learned potential)

reactant: C[P:1]1N[C:2]1(F)[SH:3].OC1=[C:4]2C[C:5]12O
product: C[P:1](N[C:2](F)=[S:3])[CH:4]1C[C:5](O)=C1O
bonds: broken P1–C2, S3–H6, C4–C5; formed P1–C4, H6–C4
barrier: 1 ± 1 kcal/mol
reaction energy: -92 ± 1 kcal/mol

---

reactant: CCCC1[CH2:1][O:2]1.C[CH:3](F)C#N
product: CCC[C@H]([CH2:1][C@@:3](C)(F)C#N)[OH:2]
bonds: broken C1–O2, C3–H4; formed C1–C3, O2–H4
barrier: 73 ± 2 kcal/mol
reaction energy: -38 ± 1 kcal/mol

---

reactant: C/[C:2](=N/N)[Cl:3].CCP(CC)[CH3:1]
product: CCP(CC)[CH2:1]/[C:2](C)=N\N.[ClH:3]
bonds: broken C1–H4, C2–Cl3; formed C1–C2, H4–Cl3
barrier: 67 ± 1 kcal/mol
reaction energy: -2 ± 1 kcal/mol

---

reactant: CC[P:1](/C(F)=[C:4](/C)Br)[CH2:2][PH2:3]
product: CC/[P:1]=C(\F)[CH:4](C)Br.[CH2:2]=[PH:3]
bonds: broken P1–C2, P3–H5; formed C4–H5
barrier: 41 ± 1 kcal/mol
reaction energy: +28 ± 1 kcal/mol

reactant: C/[C:4](Br)=C(\F)[P:3](CP)[CH2:2][CH3:1]
product: C[CH:4](Br)/C(F)=[P:3]/CP.[CH2:1]=[CH2:2]
bonds: broken C1–H5, C2–P3; formed C4–H5
barrier: 55 ± 1 kcal/mol
reaction energy: +28 ± 1 kcal/mol

reactant: CCP(CP)/C(F)=[C:1](/[CH3:2])[Br:3]
product: CCP(CP)C(F)=[C:1]=[CH2:2].[BrH:3]
bonds: broken C1–Br3, C2–H4; formed Br3–H4
barrier: 74 ± 1 kcal/mol
reaction energy: +35 ± 1 kcal/mol